Loss of hydrogen, calculated (gas phase, electronic energies; products apart; closed-shell steps only; ±1.5 kJ/mol)

reaction energy in kJ/mol
- CPCC(F)=C(O)O → CP/C=C(/F)C(=O)O.[H][H]: +40
- CC[SiH](C)F → C/C=[Si](/C)F.[H][H]: +255
- OCPS → OCP=S.[H][H]: +104
- CC[SiH](C)F → C=[Si](F)CC.[H][H]: +258
- CC[SiH](C)F → C[Si]1(F)CC1.[H][H]: +202
- [BH3-]C(C=C)C=[NH2+] → B/C(C=C)=C\N.[H][H]: +29